Computed reactions and their energies (gas phase, no zero-point energy; reactants and products apart; closed-shell steps only; from a machine-learned potential, ±3 kJ/mol)

C/C=C1/CC(=S)CC=N1

| product | reaction energy (kJ/mol) |
|---|---|
| CCC1=NC=CC(=S)C1 | -28 |
| C=CC1=NCCC(=S)C1 | 6 |

* * *

CSc1cccc[n+]1[B-](F)(F)F

| product | reaction energy (kJ/mol) |
|---|---|
| CSC1=CC=CC(F)N1B(F)F | 179 |

* * *

CC(C=O)CBr.OPC1CC1

| product | reaction energy (kJ/mol) |
|---|---|
| C[C@H](CBr)[C@H](O)OPC1CC1 | -54 |
| Br.CC(C=O)CC1(PO)CC1 | -19 |

* * *

COC1CNNC(C)=CN1C

| product | reaction energy (kJ/mol) |
|---|---|
| COC(C=N)N(C)CC(C)=N | -63 |

* * *

C/C=C(\F)C(F)COC

| product | reaction energy (kJ/mol) |
|---|---|
| C/C=C(F)/C=C\OC.F | 34 |
| C=C(F)/C(F)=C/C.CO | 50 |
| C=C/C(F)=C/COC.F | 45 |

* * *

[NH2+]=P(=C[O-])C[BH-]1[NH2+]S1

| product | reaction energy (kJ/mol) |
|---|---|
| NS[BH-]1CP(=[NH2+])=CO1 | -3 |
| NP(CO)CB1NS1 | -1 |
| [NH2+]=P(=C[O-])CBNS | -28 |
| NB(S)CP(=[NH2+])=C[O-] | -201 |